Isomers by computed energy, kcal/mol (gas phase, no zero-point energy; best shapes found; from a machine-learned potential, ±0.5 kcal/mol)

FC1(F)CCCC1  0.0
F[C@H]1CCC[C@H]1F  10.9
C=C(F)CCCF  25.2

C[C@H]1CC=N[C@H]1S  0.0
SC1=CCCCN1  0.1
N=CCC/C=C/S  15.7
C=CNC(S)C=C  23.5
C=CC([S-])/[NH+]=C/C  40.9
C=C[NH2+]C([S-])C=C  49.1